[1,2] shift of a group: 8 computed examples (gas phase, electronic energies; closed-shell steps only; from a machine-learned potential)

(barrier; kcal/mol)
CCC1(C)CNCNO1>>CCC1(C)CNC[NH+]1[O-]  57.8 ± 2.1
NCN1OCOOP1>>NCN1OCO[PH]1=O  28.1 ± 2.1
C1CPCNOO1>>[O-][NH+]1CPCCO1  14.7 ± 2.1
Cn1[c-][n+](C)cc1CC(=O)O>>Cc1nc(CC(=O)O)cn1C  59.8 ± 0.8
O=C1C=CC([O-])(F)C(OC(F)(F)F)=C1>>O=C1C(OC(F)(F)F)=CC([O-])=CC1F  8.2 ± 1.0
O=C1C=CC([O-])(F)C(OC(F)(F)F)=C1>>O=C1C=CC([O-])=CC1(F)OC(F)(F)F  8.2 ± 1.0
CC1=CCNOC1(C)N>>CC1=CC[NH+]([O-])C1(C)N  61.4 ± 2.1
CON>>C[NH2+][O-]  79.8 ± 0.3